Calculated reactions (gas phase, electronic energies; relative to separate molecules)

Reactant: CC(C=O)NN.FCCC1=CN1
Product: C[C@@H](CO[C@]1(CCF)C=N1)NN
Barrier: 80 ± 4 kJ/mol

Reactant: CC(C=O)NN.FCCC1=CN1
Product: C[C@@H](NN)[C@H](O)[C@H]1N/C1=C\CF
Barrier: 87 ± 4 kJ/mol

Reactant: CC(C=O)NN.FCCC1=CN1
Product: C[C@@H](NN)[C@H](O)[C@@H]1N/C1=C\CF
Barrier: 101 ± 4 kJ/mol

Reactant: CC(C=O)NN.FCCC1=CN1
Product: C[C@@H](C=O)N[NH2+][C@H]1N[C-]1CCF
Barrier: 110 ± 4 kJ/mol

* * *

Reactant: CC(CP(C)C)/N=C/O
Product: CC(CP(C)C)NC=O
Barrier: 151 ± 3 kJ/mol

Reactant: CC(CP(C)C)/N=C/O
Product: C=CCP(C)C.N=CO
Barrier: 321 ± 3 kJ/mol

* * *

Reactant: C/C=C1\CC1Br.CC(Cl)=C=C=O
Product: C[C@@H](C1=C(Br)C1)[C@@](C)(Cl)C=C=O
Barrier: 157 ± 4 kJ/mol

Reactant: C/C=C1\CC1Br.CC(Cl)=C=C=O
Product: CC(Cl)=C=C(O)[C@@H](C)C1=C[C@@H]1Br
Barrier: 168 ± 4 kJ/mol

Reactant: C/C=C1\CC1Br.CC(Cl)=C=C=O
Product: C=C[C@@]1(OC=C=C(C)Cl)C[C@H]1Br
Barrier: 192 ± 4 kJ/mol

* * *

Reactant: C=NS[C@@H]1[C@H](C)[C@@]1(O)S
Product: C=NSC(CC)C(O)=S
Barrier: 215 ± 9 kJ/mol

Reactant: C=NS[C@@H]1[C@H](C)[C@@]1(O)S
Product: C=NSCC(C)C(O)=S
Barrier: 216 ± 3 kJ/mol

* * *

Reactant: CC(=S)CNO.CCN1CC1=N
Product: CCN1CC1(N)S/C(C)=C/NO
Barrier: 92 ± 4 kJ/mol

* * *

Reactant: F/C=C1/NS1
Product: N=C1SC1F
Barrier: 88 ± 8 kJ/mol

Reactant: F/C=C1/NS1
Product: FC1[C-]2N[S+]21
Barrier: 189 ± 2 kJ/mol

Reactant: F/C=C1/NS1
Product: F/C=C1N=[SH]/1
Barrier: 225 ± 2 kJ/mol

Reactant: F/C=C1/NS1
Product: FC=C=NS
Barrier: 274 ± 9 kJ/mol

Reactant: F/C=C1/NS1
Product: F[C@@H]1[C@H]2SN12
Barrier: 288 ± 2 kJ/mol

* * *

Reactant: C#COP(C)CO
Product: C=C=O.C=PCO
Barrier: 145 ± 2 kJ/mol

Reactant: C#COP(C)CO
Product: CP(C=C=O)CO
Barrier: 180 ± 2 kJ/mol

Reactant: C#COP(C)CO
Product: C=C1OCP(C)O1
Barrier: 204 ± 2 kJ/mol

Reactant: C#COP(C)CO
Product: CP1COC[C]O1
Barrier: 261 ± 2 kJ/mol

* * *

Reactant: O=C(Br)CNO
Product: Br.O=C1CNO1
Barrier: 142 ± 2 kJ/mol

Reactant: O=C(Br)CNO
Product: Br.O=C=CNO
Barrier: 201 ± 2 kJ/mol

Reactant: O=C(Br)CNO
Product: N=CC(=O)Br.O
Barrier: 224 ± 2 kJ/mol

Reactant: O=C(Br)CNO
Product: OC1(Br)CNO1
Barrier: 250 ± 2 kJ/mol

Reactant: O=C(Br)CNO
Product: O=C(CBr)NO
Barrier: 304 ± 2 kJ/mol

Reactant: O=C(Br)CNO
Product: ON/C=C(/O)Br
Barrier: 326 ± 2 kJ/mol